Substituent effects on [R]C(C)Cl with methoxide (hydrogen transfer between molecules), computed (gas phase, electronic energies; relative to the pair in contact; products in contact; lowest routes found; machine-learned potential, ±0.6 kcal/mol)

R = ethynyl: C#CC(C)Cl.C[O-] → CO.[CH-]=C=C(C)Cl

R,barrier / kcal/mol,reaction energy / kcal/mol
ethynyl,1,-4
difluoromethyl,2,0
fluoro,5,+4
4-cyanophenyl,5,-7
4-chlorophenyl,7,0